Calculated reactions, lowest barriers found (gas phase, electronic energies; products apart; closed-shell steps only)

OC[C@@H]1N[C@H]1c1ccc(C(F)(F)F)cc1
1. N=C(CO)Cc1ccc(C(F)(F)F)cc1; energy change -18 ± 1 kcal/mol, Ea = 62 ± 2 kcal/mol
2. N/C(=C/c1ccc(C(F)(F)F)cc1)CO; energy change -15 ± 1 kcal/mol, Ea = 63 ± 2 kcal/mol

C=CC[C@@H]1N[C@@H]1c1cccs1
1. C=CC[CH-]/[NH+]=C/c1cccs1; energy change 17 ± 1 kcal/mol, Ea = 51 ± 2 kcal/mol  (ring opening)
2. C1=NC1c1cccs1.C=CC; energy change 32 ± 1 kcal/mol, Ea = 58 ± 1 kcal/mol  (loss of propene)
3. C=CCCC(=N)c1cccs1; energy change -18 ± 1 kcal/mol, Ea = 68 ± 2 kcal/mol
4. C[C@H]1C[C@H]2[C@@H](c3cccs3)N12; energy change 11 ± 1 kcal/mol, Ea = 88 ± 1 kcal/mol

C=C(C)[C@@H]1N[C@H]1[N+](=O)[O-]
1. C=C(C)/C=[NH+]/C=[N+]([O-])[O-]; energy change 5 ± 1 kcal/mol, Ea = 36 ± 1 kcal/mol  (ring opening)
2. C=C(C)C1C=N1.O=NO; energy change 27 ± 1 kcal/mol, Ea = 45 ± 1 kcal/mol
3. C=C(C)/C=[NH+]\C=[N+]([O-])[O-]; energy change 7 ± 1 kcal/mol, Ea = 45 ± 1 kcal/mol  (ring opening)
4. C=C(C)C(C=N)ON=O; energy change -10 ± 1 kcal/mol, Ea = 54 ± 1 kcal/mol
5. C=C(C)C(C=N)[N+](=O)[O-]; energy change -10 ± 1 kcal/mol, Ea = 60 ± 2 kcal/mol
6. C=C(C)[C@@H]1N[C@H]1ON=O; energy change 4 ± 1 kcal/mol, Ea = 66 ± 1 kcal/mol  ([1,2] shift of a group)
7. C=C(C)C1N/C1=[N+](\[O-])O; energy change 33 ± 1 kcal/mol, Ea = 69 ± 1 kcal/mol  ([1,3] hydrogen shift)
8. C=C(C)C1=[NH+]C1N([O-])O; energy change 53 ± 2 kcal/mol, Ea = 72 ± 2 kcal/mol  ([1,4] hydrogen shift)

O[C@@H]1N[C@H]1[C@H]1CO1
1. N[C@H](C=O)[C@H]1CO1; energy change -16 ± 1 kcal/mol, Ea = 43 ± 1 kcal/mol
2. O/C=N\C=C/CO; energy change -32 ± 1 kcal/mol, Ea = 50 ± 1 kcal/mol
3. O=CNCC1CO1; energy change -32 ± 1 kcal/mol, Ea = 53 ± 1 kcal/mol
4. C1=N[C@H]1[C@H]1CO1.O; energy change 25 ± 1 kcal/mol, Ea = 67 ± 1 kcal/mol  (loss of water)
5. OC/C=C1/NC1O; energy change -1 ± 1 kcal/mol, Ea = 73 ± 1 kcal/mol